Isomers by computed energy, kJ/mol (gas phase, electronic energies; best shapes found; machine-learned potential)

C#CC(SC(C)=O)C(=C)N  0
C#C/C=C(\CO)NC(C)=S  18 ± 3
C=C=C/C(N)=C/OC(C)=S  23 ± 3
C#C/C=C(/N)COC(C)=S  25 ± 3
C#C[C@@H]1SC(=C)OC[C@@H]1N  70 ± 3
C[C@@]12C=C=C[C@@](N)(CO1)S2  95 ± 3

SCO/C=N/S  0
[S-]/[NH+]=C/OCS  67 ± 2
[S-]COCN=[SH+]  223 ± 9

C=C(C)NC(=O)CC  0
CC(=N)CC(C)C=O  47 ± 2
C=C(C)NC(C)C=O  85 ± 2
C=C(C)/N=C/C(C)O  97 ± 2
CC(C)=N[C@@H]1O[C@@H]1C  141 ± 2
C=C(C)N[C@@H]1O[C@@H]1C  157 ± 2

C=COC(O)C(=O)S  0
OC1OCCOC1=S  3 ± 2
O=CC(=S)OCCO  21 ± 2
OC1=C(S)OCCO1  26 ± 2
O=CCOC(O)C=S  49 ± 2
O=CCO/C(S)=C\O  53 ± 2
S[C@@]12OCCO[C@@H]1O2  79 ± 2